Computed reactions and barriers (gas phase, electronic energies; reactants and products apart; closed-shell steps only; machine-learned potential)

C1=[CH:3]C[CH:4]=C1.Clc1ccc(-[c:2]2occ[cH:1]2)cc1 → Clc1ccc([C@@:2]23OC=C[C@@H:1]2[C@H:3]2C=C[C@@H:4]3C2)cc1 ([4+2] cycloaddition): formed C1–C3, C2–C4; ΔE -10.5 ± 1.2 kcal/mol, Ea = 26.2 ± 1.2 kcal/mol

C1=C[CH:4]=[CH:3]C1.Clc1c[cH:2]c(-c2ccco2)c[cH:1]1 → ClC1=C[C@H:2]2C(c3ccco3)=C[C@@H:1]1[C@H:4]1C=CC[C@@H:3]21 ([4+2] cycloaddition): formed C1–C4, C2–C3; ΔE 0.0 ± 1.2 kcal/mol, Ea = 29.2 ± 1.2 kcal/mol

C1=[CH:2]C[CH:3]=C1.Clc1ccc(-c2c[cH:1]co2)cc1 → Clc1ccc(-c2c[c:1]([CH:2]3C=C[CH2:3]C3)co2)cc1 (addition): broken C1–H4; formed C1–C2, H4–C3; ΔE -21.0 ± 1.2 kcal/mol, Ea = 46.6 ± 1.2 kcal/mol


CC(=O)N[CH:1]=[O:2].CO/[CH:4]=C/C=[CH2:3] → CO[C@@H:4]1C=C[CH2:3][C@H:1](NC(C)=O)[O:2]1 ([4+2] cycloaddition): formed C1–C3, O2–C4; ΔE -15.8 ± 0.8 kcal/mol, Ea = 31.1 ± 0.8 kcal/mol

CC([NH:1]C=O)=[O:2].CO/C=C/[CH:4]=[CH2:3] → CO/C=C/[CH:4]([O:2]/C(C)=[N:1]\C=O)[CH3:3] (addition): broken N1–H5; formed O2–C4, H5–C3; ΔE 6.0 ± 0.8 kcal/mol, Ea = 48.5 ± 0.8 kcal/mol

CO/C=[CH:4]/C=[CH2:3].C[C:1](NC=O)=[O:2] → COC=[C:4]=C[CH2:3][C:1](C)(NC=O)[OH:2] (addition): broken C4–H5; formed C1–C3, O2–H5; ΔE 12.0 ± 0.8 kcal/mol, Ea = 53.1 ± 0.8 kcal/mol


C[NH:1]C=C=[C:2]1CC[O:3]1 → C/[N:1]=C/C#[C:2]CC[OH:3] (rearrangement): broken N1–H4, C2–O3; formed O3–H4; ΔE -12.6 ± 0.6 kcal/mol, Ea = 34.0 ± 0.6 kcal/mol

CNC=C=[C:1]1[CH2:2][CH2:3][O:4]1 → CNC=C=[C:1]=[CH2:2].[CH2:3]=[O:4] (retro-[2+2] cycloaddition): broken C1–O4, C2–C3; ΔE 17.9 ± 0.6 kcal/mol, Ea = 55.6 ± 2.1 kcal/mol

C(=[CH:3][NH:2][CH3:1])=[C:4]1CCO1 → C(#[CH:3])[CH:4]1CCO1.[CH2:1]=[NH:2] (fragmentation): broken C1–H5, N2–C3; formed C4–H5; ΔE 26.3 ± 0.6 kcal/mol, Ea = 57.5 ± 0.6 kcal/mol

CNC=C=[C:1]1[CH2:2][CH2:3][O:4]1 → CNC=C=[C:1]=[O:4].[CH2:2]=[CH2:3] (retro-[2+2] cycloaddition): broken C1–C2, C3–O4; ΔE -5.0 ± 0.6 kcal/mol, Ea = 58.6 ± 0.6 kcal/mol

CNC=[C:1]=C1OC[CH2:2]1 → CN/C=[CH:1]/C1=[CH:2]CO1 ([1,3] hydrogen shift): broken C2–H3; formed C1–H3; ΔE -12.4 ± 0.6 kcal/mol, Ea = 82.0 ± 0.6 kcal/mol

CNC=[C:1]=C1OC[CH2:2]1 → CN/C=[CH:1]\C1=[CH:2]CO1 ([1,3] hydrogen shift): broken C2–H3; formed C1–H3; ΔE -14.6 ± 0.6 kcal/mol, Ea = 84.8 ± 0.6 kcal/mol


CC1=NP[C@H]2O[C@@H]1[O:1][C@@:2]2(C)[NH2:3] → CC1=NP[C@H]([C:2](C)=[NH:3])O[C@@H]1[OH:1] (rearrangement): broken O1–C2, N3–H4; formed O1–H4; ΔE 6.1 ± 0.8 kcal/mol, Ea = 38.9 ± 0.8 kcal/mol

C[C@@]1([NH2:3])O[C@H]2O[C@@H]1P[N:2]=[C:1]2C → C[C@@]12O[C@H]3O[C@@H]1P[NH:2][C@@:1]3(C)[NH:3]2 (rearrangement): broken N3–H4; formed C1–N3, N2–H4; ΔE 0.0 ± 0.8 kcal/mol, Ea = 59.8 ± 0.8 kcal/mol

CC1=N[PH:1][C@@H:2]2[C@](C)(N)O[C@H]1[O:3]2 → CC1=N[P:1]=[CH:2][C@](C)(N)O[C@H]1[OH:3] (rearrangement): broken P1–H4, C2–O3; formed O3–H4; ΔE 11.9 ± 0.8 kcal/mol, Ea = 59.9 ± 0.8 kcal/mol

C[C@@]1(N)O[C@H]2O[C@@H]1[PH:2]N=[C:1]2C → C[C@@]1(N)O[C@H]2O[C@@H]1[P:2]=N[C@H:1]2C ([1,3] hydrogen shift): broken P2–H3; formed C1–H3; ΔE 3.0 ± 0.8 kcal/mol, Ea = 67.2 ± 0.8 kcal/mol


OCCC#C[C:2]1([NH2:1])C[O:3]1 → OCCC#C[C:2](C[OH:3])=[NH:1] (rearrangement): broken N1–H4, C2–O3; formed O3–H4; ΔE -17.5 ± 0.6 kcal/mol, Ea = 29.9 ± 0.6 kcal/mol

OCCC#C[C:2]1([NH2:1])O[CH2:3]1 → OCCC#C[C:2](O[CH3:3])=[NH:1] (rearrangement): broken N1–H4, C2–C3; formed C3–H4; ΔE -15.6 ± 0.6 kcal/mol, Ea = 64.3 ± 0.6 kcal/mol

N[C:1]1(C#CCCO)[CH2:2][O:3]1 → N/[C:1](C#CCCO)=[CH:2]\[OH:3] (rearrangement): broken C1–O3, C2–H4; formed O3–H4; ΔE -17.0 ± 0.6 kcal/mol, Ea = 71.9 ± 0.6 kcal/mol

NC1(C#CCCO)[CH2:1][O:2]1 → NC1(C#CCCO)[CH-:1][OH+:2]1 ([1,2] hydrogen shift): broken C1–H3; formed O2–H3; ΔE 62.4 ± 0.6 kcal/mol, Ea = 73.3 ± 0.6 kcal/mol


C=[C:1]=[C:2](C)C.C[S:3][N:4](N)CF → C=[C:1]([C:2](C)(C)[N:4](N)CF)[S:3]C (two become one): broken S3–N4; formed C1–S3, C2–N4; ΔE -33.7 ± 0.8 kcal/mol, Ea = 59.6 ± 0.8 kcal/mol

CC(C)=[C:2]=[CH2:1].NN(CF)[S:4][CH3:3] → CC(C)=[C:2]([CH2:1][S:4]N(N)CF)[CH3:3] (two become one): broken C3–S4; formed C1–S4, C2–C3; ΔE -36.2 ± 0.8 kcal/mol, Ea = 70.8 ± 2.1 kcal/mol


O=[CH:1][F:2].[ClH:3] → O=[CH:1][Cl:3].[FH:2] (exchange): broken C1–F2, Cl3–H4; formed C1–Cl3, F2–H4; ΔE 3.6 ± 0.3 kcal/mol, Ea = 33.6 ± 0.3 kcal/mol

F[CH:1]=[O:2].[ClH:3] → F[CH:1]([OH:2])[Cl:3] (addition): broken Cl3–H4; formed C1–Cl3, O2–H4; ΔE -1.8 ± 0.3 kcal/mol, Ea = 34.7 ± 0.3 kcal/mol

O=[CH:1]F.[ClH:2] → O=[C:1](F)[Cl:2].[H:3][H:4] (exchange): broken C1–H3, Cl2–H4; formed C1–Cl2, H3–H4; ΔE 18.2 ± 0.3 kcal/mol, Ea = 78.9 ± 0.3 kcal/mol


C[C@H](N)[C@@H:1](C)[N:2](C)[SH:3] → CC(N)/[C:1](C)=[N:2]/C.[SH2:3] (loss of hydrogen sulfide): broken C1–H4, N2–S3; formed S3–H4; ΔE 1.4 ± 0.6 kcal/mol, Ea = 64.5 ± 2.1 kcal/mol

C[C@@H](N(C)S)[C@H:2]([CH3:1])[NH2:3] → CC(N(C)S)[CH:2]=[CH2:1].[NH3:3] (loss of ammonia): broken C1–H4, C2–N3; formed N3–H4; ΔE 17.4 ± 0.6 kcal/mol, Ea = 75.5 ± 0.6 kcal/mol

CN(S)[C@H:3](C)[C@H:1](C)[NH2:2] → CN(S)/[C:3](C)=[CH:1]\C.[NH3:2] (loss of ammonia): broken C1–N2, C3–H4; formed N2–H4; ΔE 13.7 ± 0.6 kcal/mol, Ea = 76.3 ± 0.6 kcal/mol

C[C@H](N)[C@@H:1]([CH3:2])[N:3](C)S → CC(N)[CH:1]=[CH2:2].C[NH:3]S (fragmentation): broken C1–N3, C2–H4; formed N3–H4; ΔE 21.0 ± 0.6 kcal/mol, Ea = 78.8 ± 0.6 kcal/mol

CN(S)[C@@H:3](C)[C@@H:1](C)[NH2:2] → CN(S)[CH2:3]C.C[CH:1]=[NH:2] (fragmentation): broken C1–C3, N2–H4; formed C3–H4; ΔE 18.2 ± 0.6 kcal/mol, Ea = 106.6 ± 0.6 kcal/mol